Isomers by computed energy, kcal/mol (gas phase, no zero-point energy; best shapes found; machine-learned potential, ±0.8 kcal/mol)

| isomer | energy |
|---|---|
| C=C1[C@@H](C)SCC(C)(C)[C@H]1O | 0.0 |
| C=C1[C@@H](C)SC[C@@]1(O)C(C)C | 2.4 |
| C=C(C(O)=C(C)C)C(C)SC | 14.8 |